Computed reactant, transition state and product (electronic energies, gas phase; ±4 kJ/mol)

CC(C)CC(=N)OCOC(F)(F)F → CC(C)CC#N.OCOC(F)(F)F

Start (Å)
C 1.878 -0.782 0.110
O 1.350 -1.158 -1.107
C 0.248 -0.501 -1.633
N -0.138 -0.802 -2.795
C -0.507 0.508 -0.814
O 2.570 0.464 -0.082
C 2.960 1.069 1.047
F 3.650 2.145 0.733
F 3.722 0.278 1.811
F 1.921 1.443 1.810
C -1.824 -0.057 -0.267
C -2.599 1.048 0.437
C -1.596 -1.237 0.670
H 1.122 -0.658 0.883
H 2.597 -1.547 0.385
H 0.465 -1.518 -3.197
H -0.730 1.335 -1.487
H 0.088 0.915 0.002
H -2.400 -0.405 -1.127
H -2.038 1.423 1.295
H -3.557 0.678 0.802
H -2.792 1.884 -0.232
H -1.035 -2.037 0.186
H -2.547 -1.652 1.001
H -1.051 -0.921 1.563

Saddle point (Å), 218 kJ/mol above the start
C 1.928 -1.505 0.049
O 1.189 -1.259 -1.039
C -0.099 -0.001 -2.094
N 0.293 -0.577 -3.051
C -0.803 0.969 -1.269
O 2.751 -0.308 0.361
C 2.957 -0.092 1.650
F 3.784 0.933 1.801
F 3.487 -1.149 2.288
F 1.824 0.207 2.321
C -1.929 0.391 -0.401
C -2.767 1.549 0.126
C -1.379 -0.454 0.740
H 1.328 -1.703 0.943
H 2.641 -2.316 -0.113
H 1.034 -1.253 -2.546
H -1.204 1.700 -1.976
H -0.057 1.473 -0.652
H -2.558 -0.234 -1.039
H -2.155 2.223 0.727
H -3.571 1.177 0.758
H -3.211 2.125 -0.686
H -0.819 -1.307 0.364
H -2.195 -0.815 1.364
H -0.712 0.141 1.366

Product (Å), -30 kJ/mol from the start
C 2.862 -2.367 -0.504
O 1.524 -2.642 -0.402
C -0.377 0.131 -1.680
N 0.109 -0.821 -2.120
C -1.015 1.303 -1.088
O 3.190 -0.989 -0.209
C 2.839 -0.520 0.992
F 3.598 0.532 1.275
F 2.989 -1.416 1.971
F 1.566 -0.105 1.035
C -2.189 0.921 -0.176
C -2.881 2.191 0.301
C -1.713 0.078 0.999
H 3.385 -3.005 0.201
H 3.255 -2.483 -1.510
H 1.053 -2.169 -1.105
H -1.348 1.954 -1.898
H -0.257 1.844 -0.518
H -2.893 0.335 -0.771
H -2.183 2.817 0.858
H -3.711 1.946 0.963
H -3.270 2.775 -0.533
H -1.198 -0.823 0.668
H -2.556 -0.221 1.622
H -1.019 0.648 1.619

Changing bonds at start, saddle and product (Å; atoms numbered as listed): O2–C3 1.39, 2.09, 3.60; N4–H16 1.02, 1.12, 1.93; O2–H16 2.30, 1.52, 0.97